Ring closure (ring of 5), calculated reaction energy and barrier (electronic energies, gas phase; from a machine-learned potential)

(reaction energy, barrier; kcal/mol)
COC(C)([O-])COC(C)=O | CO[C@]1(C)CO[C@](C)([O-])O1 | 0.0 ± 0.5 | 4.6 ± 0.4
C#CCCC(C)([O-])OC | [CH-]=C1CCC(C)(OC)O1 | +13.6 ± 0.4 | 16.6 ± 0.4
CC#CCC(C)([O-])OC | COC1(C)C[C-]=C(C)O1 | +6.9 ± 0.4 | 17.9 ± 0.4
NCCOC=S | [S-]C1[NH2+]CCO1 | +18.3 ± 0.4 | 19.1 ± 0.4
CC#CCC([O-])(CN)OC | COC1(CN)C[C-]=C(C)O1 | +12.9 ± 0.8 | 20.2 ± 0.7
C#CCC([O-])(CBr)OC | COC1(CBr)C[C-]=CO1 | +12.8 ± 0.7 | 20.7 ± 0.6
C#CCC([O-])(CP(C)C)OC | COC1(CP(C)C)C[C-]=CO1 | +13.2 ± 0.8 | 22.6 ± 0.8
CC#CCC([O-])(CNC(C)=O)OC | COC1(CNC(C)=O)C[C-]=C(C)O1 | +14.2 ± 0.9 | 26.8 ± 0.9
C=CCC(C)([O-])OC | COC1(C)C[CH-]CO1 | +30.5 ± 0.4 | 31.1 ± 0.4
C=CCC([O-])(CN(C)C)OC | COC1(CN(C)C)C[CH-]CO1 | +32.8 ± 0.8 | 33.5 ± 0.8
C/C=N/C(C)=C=C=C=N | CC1=C=C(C#[NH+])C(C)[N-]1 | +10.5 ± 0.6 | 38.0 ± 0.7
C/C(C=O)=C\C=C=N | CC1(C=O)C=C[C]N1 | +19.4 ± 0.6 | 47.9 ± 0.6